Computed reactions, easiest found (gas phase, no zero-point energy; products apart; closed-shell steps only; ±1.9 kJ/mol)

Start: N[C@H]1SCC[C@H]1C=S

| product | barrier (kJ/mol) | reaction energy (kJ/mol) |
|---|---|---|
| N=CSCC/C=C/S | 152 | 54 |
| [NH2+]=C[C@H]1CCS[C@@H]1[S-] | 180 | 136 |
| N=CC(C=S)CCS | 209 | 62 |

* * *

Start: CNCO/C(P)=N/N

| product | barrier (kJ/mol) | reaction energy (kJ/mol) |
|---|---|---|
| C=NC.NNC(=O)P | 98 | 22 |
| CNCN(N)C(=O)P | 146 | -58 |
| C=NC.N/N=C(/O)P | 158 | 66 |
| CNCOC1=NN[PH3]1 | 243 | 153 |

* * *

Start: C#C/C(=C\C)C(=C)C

| product | barrier (kJ/mol) | reaction energy (kJ/mol) |
|---|---|---|
| C#CC1=C(C)CC1C | 179 | 27 |
| C#CC(C=C)=C(C)C | 302 | 3 |
| C#CC.C=C=C=CC | 346 | 207 |

* * *

Start: C/C(S)=C(/C)Cl

| product | barrier (kJ/mol) | reaction energy (kJ/mol) |
|---|---|---|
| CC(=S)C(C)Cl | 238 | -6 |
| C=C(Cl)C(C)=S.[H][H] | 240 | 149 |
| C=C=C(C)S.Cl | 291 | 137 |
| C=C=C(C)Cl.S | 364 | 154 |
| C=C(S)C(=C)Cl.[H][H] | 375 | 163 |